Calculated reactions, lowest barriers found (gas phase, electronic energies; closed-shell steps only; from a machine-learned potential)

C=C1CC[C@@]1(S)[C@H](C)OC
- CO[C@@H](C)[C@]12CC[C@@]1(C)S2: barrier 55 ± 1 kcal/mol, ΔE = -6 ± 1 kcal/mol
- C=CCCC(=S)C(C)OC: barrier 58 ± 2 kcal/mol, ΔE = -5 ± 1 kcal/mol
- C=C(CC)C(=S)C(C)OC: barrier 65 ± 1 kcal/mol, ΔE = -9 ± 1 kcal/mol